Easiest computed reactions found for O=C(F)CC1CO1, by partner (gas phase, no zero-point energy; reactants and products apart; closed-shell steps only; ±0.7 kcal/mol)

| partner | products | barrier (kcal/mol) | reaction energy (kcal/mol) |
|---|---|---|---|
| methylborane | CBF.O=CCC1CO1 | 11.5 | -36.0 |
| diazomethane | F[C@]1(C[C@@H]2CO2)CN=NO1 | 15.1 | -1.8 |
| hydrazine | F.NNC(=O)CC1CO1 | 17.1 | -14.4 |
| hydrogen bromide | F.O=C(Br)CC1CO1 | 26.7 | 2.0 |
| aniline | F.O=C(CC1CO1)Nc1ccccc1 | 26.8 | -10.2 |
| isoprene | CC1=CCO[C@](F)(C[C@H]2CO2)C1 | 31.7 | -16.9 |
| water | F.O=C(O)CC1CO1 | 32.7 | -6.1 |
| cyclopentadiene | O[C@](F)(C[C@H]1CO1)C1C=CC=C1 | 37.5 | -7.8 |
| hydrogen fluoride | OC(F)(F)CC1CO1 | 37.8 | -6.1 |
| pyrrole | F.O=C(CC1CO1)n1cccc1 | 40.8 | -3.5 |
| vinyl alcohol | O=CCC(CO)CC(=O)F | 47.6 | -45.1 |
| trimethylamine | CN(C)C[C@](O)(F)C[C@@H]1CO1 | 77.7 | -12.4 |